Computed reactions, easiest found (electronic energies, gas phase; relative to separate molecules; products apart, ions in contact; closed-shell steps only)

Reactant: CO/C(CCCO)=N\[OH2+]
Product: C[OH+]/C(CCCO)=N\O
Reaction energy: 3.9 ± 0.6 kcal/mol
Barrier: 9.3 ± 0.6 kcal/mol

Reactant: CO/C(CCCO)=N\[OH2+]
Product: COC1=N[OH+]CCC1.O
Reaction energy: -1.7 ± 0.6 kcal/mol
Barrier: 22.3 ± 0.6 kcal/mol

Reactant: CO/C(CCCO)=N\[OH2+]
Product: CO/C(CCCO)=[NH+]\O
Reaction energy: -27.7 ± 0.6 kcal/mol
Barrier: 41.0 ± 0.6 kcal/mol

Reactant: CO/C(CCCO)=N\[OH2+]
Product: COC1(N[OH2+])CCCO1
Reaction energy: -1.5 ± 0.6 kcal/mol
Barrier: 46.5 ± 0.7 kcal/mol

Reactant: O[C@H](CCS)[C@@H](S)Cl
Product: Cl.OC(C=S)CCS
Reaction energy: 16.8 ± 0.6 kcal/mol
Barrier: 41.5 ± 0.6 kcal/mol

Reactant: O[C@H](CCS)[C@@H](S)Cl
Product: Cl.O/C(=C/S)CCS
Reaction energy: 13.4 ± 0.6 kcal/mol
Barrier: 47.0 ± 0.6 kcal/mol

Reactant: O[C@H](CCS)[C@@H](S)Cl
Product: O.SCC/C=C(\S)Cl
Reaction energy: 13.6 ± 0.6 kcal/mol
Barrier: 70.8 ± 0.6 kcal/mol

Reactant: O[C@H](CCS)[C@@H](S)Cl
Product: C=C[C@@H](O)[C@@H](S)Cl.S
Reaction energy: 23.0 ± 0.6 kcal/mol
Barrier: 75.3 ± 0.6 kcal/mol

Reactant: O[C@H](CCS)[C@@H](S)Cl
Product: O.SC/C=C\C(S)Cl
Reaction energy: 17.1 ± 0.6 kcal/mol
Barrier: 75.5 ± 0.6 kcal/mol

Reactant: O[C@H](CCS)[C@@H](S)Cl
Product: O.SC/C=C/C(S)Cl
Reaction energy: 15.1 ± 0.6 kcal/mol
Barrier: 76.2 ± 0.6 kcal/mol

Reactant: O[C@H](CCS)[C@@H](S)Cl
Product: O=C(CCl)CCS.S
Reaction energy: 7.2 ± 0.6 kcal/mol
Barrier: 78.3 ± 0.6 kcal/mol

Reactant: COC[NH+]1CC1C1CO1
Product: C=O.C=[NH+]CCC1CO1
Reaction energy: -1.6 ± 0.6 kcal/mol
Barrier: 45.8 ± 0.6 kcal/mol

Reactant: COC[NH+]1CC1C1CO1
Product: C=[O+]/C=C\CNCOC
Reaction energy: 19.6 ± 0.6 kcal/mol
Barrier: 63.6 ± 0.6 kcal/mol

Reactant: COC[NH+]1CC1C1CO1
Product: C=O.C[O+]1C[C@H]1[C@@H]1CN1
Reaction energy: 37.6 ± 0.6 kcal/mol
Barrier: 86.8 ± 0.6 kcal/mol

Reactant: CCN(C)CC(=O)SC
Product: C=C(O)SC.C=NCC
Reaction energy: 34.7 ± 0.6 kcal/mol
Barrier: 64.5 ± 0.6 kcal/mol

Reactant: CCN(C)CC(=O)SC
Product: C=C.CNCC(=O)SC
Reaction energy: 22.0 ± 0.6 kcal/mol
Barrier: 72.0 ± 0.6 kcal/mol

Reactant: CCN(C)CC(=O)SC
Product: C=S.CCN(C)CC=O
Reaction energy: 41.1 ± 0.6 kcal/mol
Barrier: 124.2 ± 0.6 kcal/mol

Reactant: C=C(C)C1CO1.N#CC1=CCS1
Product: C=C(C)C1(C(=N)C2=CCS2)CO1
Reaction energy: -14.0 ± 0.8 kcal/mol
Barrier: 77.1 ± 2.2 kcal/mol

Reactant: COON(C)F
Product: C=NOOC.F
Reaction energy: -26.4 ± 0.4 kcal/mol
Barrier: 38.2 ± 0.4 kcal/mol